Computed activation energies (gas phase, electronic energies; closed-shell steps only)

Start: CC#CC1=CC(CC(C)=O)C1
1. C=C(C#CC)/C=C/CC(C)=O; activation energy 35.7 ± 0.4 kcal/mol
2. CC1=C=C2C[C@@H]3C[C@@]1(C)O[C@H]23; activation energy 66.6 ± 0.6 kcal/mol
3. C=C=C=C=CC(C)CC(C)=O; activation energy 89.6 ± 0.5 kcal/mol


Start: COC1C=C(C)N(C)OC1=O
1. C/N=C(C)/C=C/OC.O=C=O; activation energy 17.5 ± 0.8 kcal/mol
2. C=N/C(C)=C\C(OC)C(=O)O; activation energy 44.4 ± 0.8 kcal/mol
3. COC1=C(O)ON(C)C(C)=C1; activation energy 79.2 ± 0.8 kcal/mol


Start: CNC(C)(C)C(=N)CBr
1. CNC(C)(C)/C(N)=C/Br; activation energy 68.7 ± 0.6 kcal/mol
2. C=C(C)C(=N)CBr.CN; activation energy 70.6 ± 0.6 kcal/mol
3. CBr.CNC(C)(C)C#N; activation energy 96.5 ± 0.6 kcal/mol
4. CBr.CN1C(=N)C1(C)C; activation energy 100.8 ± 0.6 kcal/mol


Start: C=CSC(=N)C(F)(C=C)CC
1. C=CC(F)(C#N)CC.CC=S; activation energy 36.7 ± 0.8 kcal/mol
2. C=CSC(=N)/C(C=C)=C\C.F; activation energy 67.2 ± 0.8 kcal/mol
3. C=CSC1=NCCC1(F)CC; activation energy 87.9 ± 0.8 kcal/mol


Start: CB1C=NOC(Cl)(N=O)C1
1. C[B-]1(CC(=O)Cl)C=N[N+]1=O; activation energy 33.1 ± 2.1 kcal/mol
2. CB1C=NOC(Cl)=C1.N=O; activation energy 38.3 ± 0.7 kcal/mol
3. CB1CC(Cl)(N=O)OC1=N; activation energy 64.6 ± 0.7 kcal/mol


Start: SN1CCNNC1
1. C=NNCCNS; activation energy 60.3 ± 0.5 kcal/mol
2. C1=NCNNC1.S; activation energy 64.2 ± 2.1 kcal/mol
3. SN1C[CH-]N[NH2+]C1; activation energy 77.2 ± 0.5 kcal/mol
4. C1=[NH+]NCNC1.[SH-]; activation energy 77.7 ± 0.5 kcal/mol
5. NC1CN(S)CN1; activation energy 101.3 ± 2.1 kcal/mol


Start: CC1=C2[C]N[C@@H](C)[C@H]12
1. C/C=C/C(C)=C=C=N; activation energy 16.1 ± 0.6 kcal/mol
2. CC1=[NH+][C-]=C2[C@H]1[C@H]2C; activation energy 50.6 ± 0.6 kcal/mol


Start: FC#CON1CCC1
1. C1=NCC1.O=C=CF; activation energy 13.6 ± 0.6 kcal/mol
2. FC1=[C-]O[N+]12CCC2; activation energy 36.7 ± 0.6 kcal/mol
3. FC#COCN1CC1; activation energy 56.4 ± 0.6 kcal/mol


Start: O=C(O)C1C=C(c2ccccc2)C1
1. C=C(/C=C/C(=O)O)c1ccccc1; activation energy 32.6 ± 0.5 kcal/mol
2. C1=CC(c2ccccc2)C1.O=C=O; activation energy 52.1 ± 0.5 kcal/mol
3. C1=C(c2ccccc2)CC1.O=C=O; activation energy 74.4 ± 0.5 kcal/mol


Start: S=C1CC(Cl)=C1S
1. C=C(Cl)C(S)=C=S; activation energy 32.3 ± 0.5 kcal/mol
2. S=CC1(Cl)CC1=S; activation energy 60.0 ± 2.1 kcal/mol
3. SC1=CC(Cl)=C1S; activation energy 82.3 ± 0.5 kcal/mol
4. S=C1[C@@H]2[C@@H](Cl)[C@]12S; activation energy 90.5 ± 2.1 kcal/mol


Start: C=CC(Cl)(Cl)PC
1. C=C/C(Cl)=P/C.Cl; activation energy 41.7 ± 0.6 kcal/mol
2. C=C/C(Cl)=P\C.Cl; activation energy 43.6 ± 2.1 kcal/mol
3. C=P.CC=C(Cl)Cl; activation energy 46.1 ± 0.5 kcal/mol
4. C=CC(Cl)=[PH](C)Cl; activation energy 47.9 ± 2.1 kcal/mol
5. CC1P(C)C1(Cl)Cl; activation energy 51.7 ± 0.5 kcal/mol
6. CP[C@@]1(Cl)C[C@@H]1Cl; activation energy 58.1 ± 2.1 kcal/mol


Start: C=C1CSNCC1O
1. CC1(C=O)CNSC1; activation energy 63.3 ± 0.6 kcal/mol
2. C=CCSNCC=O; activation energy 89.4 ± 0.6 kcal/mol
3. C=C(C=O)CSNC; activation energy 91.8 ± 0.6 kcal/mol